Computed reactions and their energies (gas phase, electronic energies; reactants and products apart; ±0.6 kcal/mol)

# C1=CCC=C1.FC(F)(F)c1ccc(CS)cc1
→ FC(F)(F)C1=C[C@@H]2[C@H]3C=C[C@H](C3)[C@]2(CS)C=C1: ΔE = 2.3 kcal/mol
→ FC(F)(F)C1=CC=C(CS)[C@@H]2[C@H]1[C@H]1C=C[C@@H]2C1: ΔE = 1.9 kcal/mol
→ FC(F)(F)c1ccc(CSC2C=CCC2)cc1: ΔE = -19.8 kcal/mol
→ FC(F)(F)[C@@]12C=CC(CS)=C[C@@H]1[C@@H]1C=C[C@H]2C1: ΔE = 2.6 kcal/mol

* * *

# NC(=O)C(Br)OC#C[SiH3]
→ N=C(O)C(Br)OC#C[SiH3]: ΔE = 14.1 kcal/mol
→ N=C1OC1Br.O=C=C[SiH3]: ΔE = 23.9 kcal/mol
→ N/C(O)=C(/Br)OC#C[SiH3]: ΔE = 24.0 kcal/mol
→ O=C1N/C(=C/[SiH3])OC1Br: ΔE = -36.4 kcal/mol

* * *

# C=CN1C[C@@H](O)C[C@@H]1N
→ C/C=N\CC(O)CC=N: ΔE = 7.0 kcal/mol
→ C[C@H]1O[C@H]2C[C@H](N)N1C2: ΔE = -3.2 kcal/mol
→ C=CNCC(O)CC=N: ΔE = 9.8 kcal/mol
→ C=CN1C=CC(O)C1.N: ΔE = 13.9 kcal/mol
→ C=CN1CC=CC1N.O: ΔE = 12.7 kcal/mol
→ C=CN(CC=O)C(C)N: ΔE = 9.7 kcal/mol